Isomers by computed energy, kJ/mol (gas phase, electronic energies; best shapes found; ±2 kJ/mol)

| isomer | energy |
|---|---|
| C=C1CN=C(C)N1C | 0 |
| C=C1CNC(=C)N1C | 48 |
| C=C=NC/C(C)=N/C | 142 |
| C=C1[N-]CC(C)=[N+]1C | 171 |
| C=C1[CH-]NC(=C)[NH+]1C | 337 |

| isomer | energy |
|---|---|
| C=CC1=CCSC=CN1 | 0 |
| C1=CSCC2CC=C2N1 | 32 |
| C=CC(=C/C)/N=C\C=S | 66 |
| C=CC(C=C)=[NH+]/C=C\[S-] | 72 |
| C=CC1=C[CH-][S+]=CCN1 | 114 |
| C=C[C-]1[NH+]=C[C@H]2SC[C@@H]12 | 119 |

| isomer | energy |
|---|---|
| C/C(C=S)=C/O | 0 |
| C/C(C=O)=C/S | 9 |
| CC(C=O)C=S | 31 |

| isomer | energy |
|---|---|
| C=CC(=C)C(C)Cl | 0 |
| C=C/C(=C/C)CCl | 0 |
| CC1CC=C1CCl | 37 |
| C=C1[C@H](C)[C@@H]1CCl | 81 |

| isomer | energy |
|---|---|
| C=C(C=O)N=C=O | 0 |
| CC(=C=O)N=C=O | 50 |
| CC1=NC(=O)C1=O | 74 |
| CC12C(=O)N1C2=O | 171 |

| isomer | energy |
|---|---|
| CC(=S)CC(=O)O | 0 |
| CC1CC(=O)OS1 | 35 |
| O=C1CCCSO1 | 48 |
| C=CCC(=O)OS | 120 |
| CC1C=C(O)OS1 | 129 |

| isomer | energy |
|---|---|
| CO/C(Br)=C\CBr | 0 |
| CO/C(Br)=C/CBr | 2 |
| C=CC(Br)(Br)OC | 5 |
| CO[C@]1(Br)C[C@H]1Br | 48 |

| isomer | energy |
|---|---|
| CC(=O)[C@@H](Cl)[C@H]1COC=NN1 | 0 |
| CC(=O)[C@]1(Cl)N[C@@H]1COC=N | 17 |
| C/C(O)=C(\Cl)C1COC=NN1 | 39 |
| CC1=C(Cl)[C@H]2CO[C@H](NN2)O1 | 53 |
| CC1=C(Cl)C(CO)NN=CO1 | 81 |
| C[C@@H]1O[C@@H](N=N)OCC=C1Cl | 104 |
| CC1=C(Cl)[C-]2COC(N[NH2+]2)O1 | 275 |

| isomer | energy |
|---|---|
| CCC/C(=P/CO)SCN | 0 |
| CCC/C(=P\CO)SCN | 1 |
| CCCC1(SCN)OCP1 | 14 |

| isomer | energy |
|---|---|
| C=C(C)C1=C(Cl)CCC1 | 0 |
| CC(C)=C1CCC=C1Cl | 6 |
| CC1=C2CCCC2(Cl)C1 | 67 |
| C=C(C)C1(C(=C)Cl)CC1 | 109 |
| CC(C)=C1C[C@H]2C[C@@]12Cl | 132 |
| CC(C)=C1[C@H]2CC[C@@]12Cl | 167 |